Calculated reaction path (gas phase, no zero-point energy; from a machine-learned potential, ±3 kJ/mol)

O=C=C=C=C(Br)/N=N/[SiH3] → O=C=C=C1C(Br)=NN1[SiH3] (ring closure (ring of 4))

12
reactant, positions in Å
O -1.801 -1.050 -4.283
C -1.413 -1.151 -3.193
C -0.982 -1.267 -1.986
C -0.565 -1.377 -0.799
C -0.110 -1.453 0.443
Br -0.139 -3.095 1.345
N 0.419 -0.366 1.178
N 0.400 0.736 0.570
Si 1.061 2.093 1.513
H -0.052 3.038 1.701
H 1.606 1.640 2.804
H 2.101 2.707 0.672

12
transition state, 55 kJ/mol above the reactant
O -1.605 -0.296 -3.826
C -1.249 -0.638 -2.775
C -0.903 -1.067 -1.613
C -0.322 -1.095 -0.472
C -0.031 -1.668 0.760
Br -0.355 -3.406 1.321
N 0.558 -0.699 1.482
N 0.664 0.255 0.599
Si 0.895 1.936 1.043
H -0.412 2.607 1.162
H 1.620 1.969 2.324
H 1.666 2.556 -0.043

12
product, -55 kJ/mol relative to the reactant
O -0.534 0.380 -3.548
C -0.449 -0.164 -2.527
C -0.466 -0.943 -1.480
C -0.014 -0.913 -0.235
C -0.063 -1.773 0.978
Br -0.682 -3.457 1.380
N 0.537 -0.917 1.739
N 0.697 0.005 0.565
Si 0.421 1.724 0.750
H -0.927 2.001 1.282
H 1.448 2.231 1.665
H 0.559 2.278 -0.605

Bond lengths, start to saddle to product (Å; atoms in order): C4–N8 2.70, 1.99, 1.41